Computed reactions and their energies (gas phase, no zero-point energy; reactants and products apart; closed-shell steps only; ±0.7 kcal/mol)

reactant: CC(CO)C(=C=O)C([OH:1])=[S:2]
product: CC(CO)C(=C=O)C(=[O:1])[SH:2]
bonds: broken O1–H3; formed S2–H3
reaction energy: +0.9 kcal/mol

reactant: CC(C[OH:1])C(C(O)=S)=[C:2]=[O:3]
product: CC1C[O:1][C:2]([OH:3])=C1C(O)=S
bonds: broken O1–H4; formed O1–C2, O3–H4
reaction energy: -19.4 kcal/mol

reactant: CC(C[OH:1])C(=C=O)[C:2](O)=[S:3]
product: C[C@H]1C[O:1][C@:2](O)([SH:3])C1=C=O
bonds: broken O1–H4; formed O1–C2, S3–H4
reaction energy: +10.4 kcal/mol

reactant: CC(C[OH:1])[C:2](C(O)=S)=[C:3]=O
product: C[C@H]1C[O:1][C:3](=O)[C@H:2]1C(O)=S
bonds: broken O1–H4; formed O1–C3, C2–H4
reaction energy: -21.9 kcal/mol

reactant: CC(CO)[C:1](=C=O)[C:2](=S)[OH:3]
product: CC(CO)[CH:1]=C=O.S=[C:2]=[O:3]
bonds: broken C1–C2, O3–H4; formed C1–H4
reaction energy: +0.1 kcal/mol

reactant: C[CH:1](CO)C(C(O)=[S:3])=[C:2]=O
product: C[C:1]1(CO)/C(=C(/O)[SH:3])[C:2]1=O
bonds: broken C1–H4; formed C1–C2, S3–H4
reaction energy: +43.8 kcal/mol

reactant: COC[SiH2:1]Cl.C[NH:2][CH3:3]
product: COC[SiH:1](Cl)[NH:2]C.[CH4:3]
bonds: broken Si1–H4, N2–C3; formed Si1–N2, H4–C3
reaction energy: -34.8 kcal/mol

reactant: CC(C)/N=C(\Cl)[CH:1]([NH2:2])[F:3]
product: CC(C)/N=C(\Cl)[CH:1]=[NH:2].[FH:3]
bonds: broken C1–F3, N2–H4; formed F3–H4
reaction energy: +12.6 kcal/mol

reactant: CC(C)/N=[C:1](\[Cl:2])[CH:3](N)F
product: CC(C)N=[C:1]=[C:3](N)F.[ClH:2]
bonds: broken C1–Cl2, C3–H4; formed Cl2–H4
reaction energy: +40.4 kcal/mol

reactant: Cl[SiH2:1]Br.N[OH:2]
product: N[O:2][SiH:1](Cl)Br.[H:3][H:4]
bonds: broken Si1–H3, O2–H4; formed Si1–O2, H3–H4
reaction energy: -20.3 kcal/mol

reactant: Cl[SiH2:1]Br.O[NH2:2]
product: O[NH:2][SiH:1](Cl)Br.[H:3][H:4]
bonds: broken Si1–H3, N2–H4; formed Si1–N2, H3–H4
reaction energy: -7.5 kcal/mol